Lowest calculated barriers found (electronic energies, gas phase; products apart; closed-shell steps only)

reactant: CC(C)C(=N)SCCl
product: CC(C)C#N.SCCl
barrier: 2.42 ± 0.02 eV
reaction energy: 0.38 ± 0.02 eV

reactant: CC(C)C(=N)SCCl
product: CC(C)C(=S)NCCl
barrier: 2.77 ± 0.02 eV
reaction energy: -0.32 ± 0.02 eV

reactant: CC(C)C(=N)SCCl
product: CCC.N#CSCCl
barrier: 4.47 ± 0.02 eV
reaction energy: 0.74 ± 0.03 eV

reactant: CC(C)C(=N)SCCl
product: CC(C)C=N.S=CCl
barrier: 4.68 ± 0.02 eV
reaction energy: 1.17 ± 0.02 eV

---

reactant: O=CC(CC#CF)NS
product: C=C=CF.O=C/C=N/S
barrier: 2.02 ± 0.03 eV
reaction energy: 0.20 ± 0.03 eV

reactant: O=CC(CC#CF)NS
product: O=C1/C(=C/F)CC1NS
barrier: 2.11 ± 0.09 eV
reaction energy: -1.35 ± 0.03 eV

reactant: O=CC(CC#CF)NS
product: O/C=C(\CC#CF)NS
barrier: 3.18 ± 0.03 eV
reaction energy: 0.30 ± 0.03 eV